Isomers by computed energy, kJ/mol (gas phase, no zero-point energy; best shapes found; machine-learned potential, ±3 kJ/mol)

isomer,energy
C=CC/C([O-])=C/C(C)=O,0
C=C/C=C(O)\C=C(/C)[O-],67
C=CC(C(=C)[O-])C(C)=O,70
CC(=O)C1C[CH-]CC1=O,157
C=[C-]CC(=O)CC(C)=O,204
[CH-]=CCC(=O)CC(C)=O,220

---

isomer,energy
CCOC([SiH3])(CC)P=C=O,0
CCOC1(CC)[SiH2]C(=O)P1,14
CCOC(P)(CC)[SiH]=C=O,70

---

isomer,energy
C=CC(=O)/N=C(\F)C(=C)C,0
C=C(CC=C=O)/C(F)=N/C,53
C=C=C(F)N(C)C(=O)C=C,124

---

isomer,energy
CSC(C)OS(C)(=O)=O,0
C=S(=O)(O)OC(C)SC,204
CSC1(C)OS1(C)(=O)O,263